Loss of methanethiol: 9 computed examples (gas phase, electronic energies; products apart; closed-shell steps only; ±3 kJ/mol)

barrier, reaction energy in kJ/mol
CN[C@H](C)[C@](O)(S)SC | CNC(C)C(O)=S.CS | 146 | 30
CN[C@H](C)[C@](O)(S)SC | CNC(C)C(=O)S.CS | 201 | 22
CSC1(C)OCCO1 | C=C1OCCO1.CS | 206 | 100
CNC(C)(Br)SC | C/N=C(/C)Br.CS | 222 | 61
CNC(C)(Br)SC | C=C(Br)NC.CS | 241 | 107
CSC(=N)C(O)C(C)=N | CC(=N)C(O)C#N.CS | 250 | 53
CS[C@H]1N[C@@H]1[C@@](C)(O)Cl | CS.C[C@](O)(Cl)[C@@H]1C=N1 | 302 | 148
CSC1(C)OCCO1 | C=COC(C)=O.CS | 314 | 26
CS/C(C)=C\C(C)C | C=C=CC(C)C.CS | 353 | 155